Calculated start, saddle point and product (gas phase, no zero-point energy; ±2 kJ/mol)

C[C@@H]1C(=O)N[C@@H]1CF → C/C=C([O-])/[NH+]=C\CF (ring opening)

Start (Å)
O 2.3 -1.1 1.3
C 1.5 -0.6 0.5
N 1.5 0.6 -0.2
C 0.2 0.4 -0.9
C 0.2 -1.0 -0.1
C -0.8 1.4 -0.5
F -0.4 2.6 -1.1
C -1.0 -1.2 0.8
H 2.2 1.3 -0.2
H 0.3 0.3 -1.9
H 0.3 -1.8 -0.8
H -0.9 1.6 0.6
H -1.8 1.2 -0.9
H -1.1 -0.4 1.5
H -1.9 -1.4 0.3
H -0.7 -2.1 1.4

Saddle point (Å), 214 kJ/mol above the start
O 1.7 -0.4 1.6
C 1.1 -0.4 0.6
N 1.5 0.4 -0.6
C 0.5 0.9 -1.3
C -0.1 -1.0 0.2
C -0.6 1.6 -0.7
F -0.5 3.0 -1.1
C -1.0 -1.7 1.2
H 2.5 0.5 -0.8
H 0.7 1.1 -2.4
H -0.2 -1.4 -0.8
H -0.6 1.5 0.4
H -1.6 1.3 -1.1
H -1.1 -1.0 2.1
H -1.9 -1.9 0.8
H -0.5 -2.6 1.6

Product (Å), 185 kJ/mol from the start
O 1.6 0.1 1.7
C 0.9 -0.2 0.7
N 1.4 0.4 -0.6
C 0.8 1.2 -1.4
C -0.2 -1.0 0.5
C -0.7 1.4 -1.3
F -0.9 2.7 -1.8
C -0.8 -1.8 1.6
H 2.4 0.4 -0.6
H 1.3 1.7 -2.1
H -0.6 -1.1 -0.5
H -1.0 1.4 -0.3
H -1.2 0.7 -1.9
H -0.3 -1.6 2.5
H -1.9 -1.4 1.8
H -0.9 -2.8 1.4

Changing bonds at start, saddle and product (Å; atoms numbered as listed): C4–C5 1.56, 2.52, 3.03


OC1=C=CCC2=C1CCC2 → O=C1C=CCC2=C1CCC2 ([1,3] hydrogen shift)

Start (Å)
O 2.2 1.2 -1.5
C 1.4 1.1 -0.4
C 1.9 1.5 0.9
C 1.5 0.8 2.0
C 0.6 -0.4 1.8
C -0.2 -0.3 0.5
C 0.1 0.5 -0.5
C -0.7 0.3 -1.7
C -1.9 -0.5 -1.1
C -1.4 -1.2 0.1
H 3.0 1.5 -1.3
H 1.7 1.2 3.0
H 1.1 -1.4 1.9
H -0.1 -0.3 2.7
H -0.2 -0.3 -2.5
H -1.1 1.2 -2.1
H -2.3 -1.2 -1.8
H -2.7 0.2 -0.8
H -1.0 -2.2 -0.1
H -2.1 -1.3 0.9

Saddle point (Å), 55 kJ/mol above the start
O 1.8 1.9 -1.4
C 1.3 1.2 -0.5
C 2.1 1.4 0.7
C 1.7 0.7 1.8
C 0.5 -0.2 1.8
C -0.2 -0.3 0.5
C 0.2 0.4 -0.6
C -0.7 0.0 -1.8
C -1.9 -0.7 -1.2
C -1.4 -1.2 0.2
H 2.6 2.2 -0.5
H 2.2 0.8 2.8
H 0.8 -1.2 2.1
H -0.2 0.1 2.6
H -0.1 -0.6 -2.5
H -1.0 0.9 -2.4
H -2.3 -1.5 -1.8
H -2.7 0.0 -1.0
H -1.0 -2.3 0.1
H -2.1 -1.2 1.0

Product (Å), -238 kJ/mol from the start
O 1.7 1.9 -1.6
C 1.3 1.3 -0.6
C 2.0 1.4 0.6
C 1.6 0.7 1.7
C 0.5 -0.2 1.8
C -0.2 -0.3 0.5
C 0.2 0.4 -0.6
C -0.7 0.0 -1.8
C -1.9 -0.7 -1.2
C -1.4 -1.2 0.2
H 2.9 2.1 0.7
H 2.2 0.9 2.7
H 0.8 -1.2 2.1
H -0.2 0.1 2.5
H -0.1 -0.6 -2.5
H -1.0 0.9 -2.4
H -2.3 -1.5 -1.8
H -2.7 0.0 -1.0
H -1.0 -2.3 0.1
H -2.1 -1.2 0.9

Bond lengths, start to saddle to product (Å; atoms in order): O1–H11 0.97, 1.20, 2.60; C3–H11 2.39, 1.57, 1.08